Loss of hydrogen sulfide, calculated barrier and reaction energy (gas phase, no zero-point energy; products apart; closed-shell steps only)

(barrier, reaction energy; kcal/mol)
CC1(S)N=CC=CN1 | Cc1ncccn1.S | 23.9 ± 0.6 | -7.6 ± 0.6
CSC(O)(S)C(C)(C)[SiH3] | CSC(=O)C(C)(C)[SiH3].S | 32.4 ± 0.7 | -4.0 ± 0.7
B/C=C(\NC)C(N)S | B/C=C(/C=N)NC.S | 44.2 ± 0.6 | 16.4 ± 0.6
O[C@@]1(S)CCC[C@H]([SiH3])C1 | O=C1CCCC([SiH3])C1.S | 46.5 ± 0.6 | 10.4 ± 0.6
N=C(S)C/C=C/O | N#CC/C=C/O.S | 55.2 ± 0.5 | 5.8 ± 0.5
NCOC#CC(P)S | NCOC#CC=P.S | 55.6 ± 2.1 | 13.6 ± 0.6
CC(C)(C)C(P)(S)Br | CC(C)(C)C(=P)Br.S | 58.5 ± 0.6 | 15.8 ± 0.6
C=CC(C)(N)CS | C=CC(=N)CC.S | 77.2 ± 0.5 | 12.8 ± 0.5
C=C(S)C(CC)(CN)NC | C#CC(CC)(CN)NC.S | 79.9 ± 0.7 | 31.9 ± 0.7
C[C@]1(Cl)C[C@@]1(C)S | CC1=CC1(C)Cl.S | 80.0 ± 2.1 | 35.3 ± 0.5
C=C(S)C1CC1 | C#CC1CC1.S | 80.7 ± 0.5 | 34.3 ± 0.4
C[C@]1(Cl)C[C@@]1(C)S | C=C1CC1(C)Cl.S | 82.7 ± 2.1 | 30.6 ± 0.5